[R]C(O)C(O)C=O ([1,3] hydrogen shift): calculated barriers for 13 substituents R (electronic energies, gas phase; closed-shell steps only; lowest routes found; ±0.5 kcal/mol)

R = isopropenyl: C=C(C)[C@H](O)[C@@H](O)C=O → C=C(C)C(O)/C(O)=C\O

| R | barrier (kcal/mol) | reaction energy (kcal/mol) |
|---|---|---|
| fluoro | 73 | 10 |
| dimethylphosphino | 74 | 10 |
| ethyl | 74 | 10 |
| trifluoromethoxy | 74 | 10 |
| methoxy | 74 | 9 |
| ethynyl | 74 | 10 |
| acetoxy | 75 | 10 |
| aminomethyl | 75 | 8 |
| fluoromethyl | 76 | 9 |
| hydroxy | 76 | 8 |
| cyano | 77 | 11 |
| methoxymethyl | 78 | 9 |
| isopropenyl | 79 | 10 |